NCc1cccs1 with 6 partners: lowest computed barriers found (electronic energies, gas phase; relative to separate molecules; ±0.7 kcal/mol)

- diazomethane → NCC1=C[C@H]2N=NC[C@H]2S1 (barrier 23 kcal/mol, reaction energy -19 kcal/mol)
- hydrogen chloride → NCC1(Cl)CC=CS1 (barrier 32 kcal/mol, reaction energy 1 kcal/mol)
- furan → NC[C@]12SC=C[C@H]1[C@@H]1C=C[C@H]2O1 (barrier 35 kcal/mol, reaction energy 5 kcal/mol)
- dimethylborane → C[B-]1(C)C2C=CC(CN)[S+]21 (barrier 36 kcal/mol, reaction energy -17 kcal/mol)
- pyridine → NCC1=C[C@H]2[C@H]3C=C[C@H](N=C3)[C@H]2S1 (barrier 38 kcal/mol, reaction energy 12 kcal/mol)
- methyl vinyl ether → CO[C@H](C)[C@H]1C=CS/C1=C/N (barrier 43 kcal/mol, reaction energy -11 kcal/mol)